Computed reactions, easiest found (gas phase, no zero-point energy; products apart; machine-learned potential)

reaction, barrier, reaction energy (kcal/mol)
C=NOC(O)=C=S>>C#N.O=C(O)C=S  6.6 ± 0.5  -66.0 ± 0.5
C=NOC(O)=C=S>>C=[NH+][O-].O=C=C=S  21.7 ± 2.1  +27.1 ± 2.1